Calculated barriers (gas phase, electronic energies)

Reactant: CCC(C)(S)OCCN
Product: CCC(C)=S.NCCO
Barrier: 161 ± 3 kJ/mol

Reactant: CCC(C)(S)OCCN
Product: C=C(S)CC.NCCO
Barrier: 278 ± 3 kJ/mol

Reactant: CCC(C)(S)OCCN
Product: C=CN.CCC(C)(O)S
Barrier: 305 ± 3 kJ/mol

Reactant: CCC(C)(S)OCCN
Product: CC.CC(=S)OCCN
Barrier: 323 ± 3 kJ/mol

Reactant: CCC(C)(S)OCCN
Product: CCC(C)S.NCC=O
Barrier: 354 ± 9 kJ/mol

Reactant: CCC(C)(S)OCCN
Product: CC[C@](C)(S)O[C@@H](C)N
Barrier: 481 ± 3 kJ/mol